Isomers by computed energy, kJ/mol (electronic energies, gas phase; best shapes found; ±3 kJ/mol)

CCCC(F)(F)CC < CCC(F)(CC)CF < CC[C@H](CF)[C@@H](C)F
0, 47, 56

N=C(F)C(Br)(CN)O[SiH3] < N/C=C(/O[SiH3])C(N)(F)Br < NCC(=O)C(F)(Br)N[SiH3] < NC[C@]1(O[SiH3])N[C@@]1(F)Br
0, 16, 22, 89

C=C1SN=C(C)N=C1C < C=C1N=C(C)C2(C)SN12 < C=C1N=C(C)C(=C)SN1 < C=C1NSC(=C)C(=C)N1 < C=C1[N-]C(=C)C(=C)S[NH2+]1
0, 60, 62, 100, 280

NNC(N)PO < NNC([NH3+])P[O-] < NNC([NH3+])[P-]O
0, 134, 156